Partners for C=NCC1CCC1: lowest computed barriers found (gas phase, electronic energies; relative to separate molecules; closed-shell steps only; from a machine-learned potential)

| partner | products | barrier (kJ/mol) | reaction energy (kJ/mol) |
|---|---|---|---|
| 1,3-butadiene | C1=CCN(CC2CCC2)CC1 | 102 ± 3 | -140 ± 3 |
| nitrone | C=[N+](CC1CCC1)CN(C)[O-] | 121 ± 9 | 72 ± 9 |
| hydrogen peroxide | OOCNCC1CCC1 | 131 ± 3 | -72 ± 3 |
| aniline | N[C@@]12C=C[C@@H](C=C1)CN2CC1CCC1 | 161 ± 4 | 69 ± 4 |
| dimethylamine | CN(C)CNCC1CCC1 | 162 ± 3 | -72 ± 3 |
| cyclopentadiene | C1=CC(C/N=C/C2CCC2)CC1 | 189 ± 9 | -101 ± 4 |
| methanethiol | CSN(C)CC1CCC1 | 310 ± 3 | -43 ± 3 |